Easiest reactions found, calculated (gas phase, no zero-point energy; relative to separate molecules; products apart, ions in contact; closed-shell steps only; machine-learned potential, ±3 kJ/mol)

C#C[C@@](O)(Cl)C[C@@H](N)O
* NC(O)CC(O)=C=CCl, activation energy 148 kJ/mol   energy change -8 kJ/mol  ([1,3] shift of a group)
* C#CC(=O)CC(N)O.Cl, activation energy 152 kJ/mol   energy change 25 kJ/mol  (loss of hydrogen chloride)
* C#CC(O)(Cl)CC=O.N, activation energy 155 kJ/mol   energy change 55 kJ/mol  (loss of ammonia)
* C#C/C(O)=C/C(N)O.Cl, activation energy 159 kJ/mol   energy change 60 kJ/mol  (loss of hydrogen chloride)
* C=C(O)C(=O)CC=[NH2+].[Cl-], activation energy 221 kJ/mol   energy change -82 kJ/mol  (loss of chloride)
* C#CC(O)(Cl)CC=N.O, activation energy 224 kJ/mol   energy change 67 kJ/mol  (loss of water)
* NC1CC(O)=C(Cl)CO1, activation energy 334 kJ/mol   energy change -123 kJ/mol


CC(=O)/C(=C/Br)C(=O)ON
* Br.CC(=O)c1c[nH]oc1=O, activation energy 143 kJ/mol   energy change -36 kJ/mol  (loss of hydrogen bromide)
* CC(=O)C1(CBr)NOC1=O, activation energy 292 kJ/mol   energy change -4 kJ/mol
* C.O=C1NOC(=O)/C1=C\Br, activation energy 326 kJ/mol   energy change -3 kJ/mol  (loss of methane)
* NOC(=O)[C@@H]1C(=O)C[C@H]1Br, activation energy 348 kJ/mol   energy change 4 kJ/mol


CNC1=NC(OC)S1
* CNC(=S)/N=C/OC, activation energy 20 kJ/mol   energy change -83 kJ/mol  (ring opening)
* CNC#N.COC=S, activation energy 204 kJ/mol   energy change 39 kJ/mol  (retro-[2+2] cycloaddition)


C=CC(NC(C)=O)OC(C)=O
* CC(=O)N/C=C/COC(C)=O, activation energy 158 kJ/mol   energy change -2 kJ/mol  ([3,3] sigmatropic shift)
* C=C1O[C@@H](C)[C@@H](NC(C)=O)O1, activation energy 273 kJ/mol   energy change 48 kJ/mol
* C=C/C=N/C(C)=O.CC(=O)O, activation energy 280 kJ/mol   energy change 76 kJ/mol  (loss of acetic acid)
* CC(=O)OC1=CCC(C)(O)N1, activation energy 287 kJ/mol   energy change 25 kJ/mol
* CC(=O)OC1CCOC(C)=N1, activation energy 332 kJ/mol   energy change 1 kJ/mol
* C.C=CC(N=C=O)OC(C)=O, activation energy 369 kJ/mol   energy change 70 kJ/mol  (loss of methane)
* CC(=O)OC1CCCC(=O)N1, activation energy 440 kJ/mol   energy change -88 kJ/mol


CC1CNS1.PC(=S)C1=CN1
* P/C(S)=C1\N[C@@H]1C[C@H]1CNS1, activation energy 167 kJ/mol   energy change -209 kJ/mol  (addition)


C=CC(OC(=O)C[SiH3])c1ccc(N)cc1
* C[C@@H]1O/C(=C\[SiH3])O[C@@H]1c1ccc(N)cc1, activation energy 259 kJ/mol   energy change 29 kJ/mol